[R]C1=CC1 with phosphaethene (addition): computed barriers against R (electronic energies, gas phase; relative to separate molecules; lowest routes found; machine-learned potential, ±0.6 kcal/mol)

R = aminomethyl: C=P.NCC1=CC1 → C=PC1(CN)CC1

barrier, kcal/mol
C#CCC1=CC1.C=P → C#CCC1(P=C)CC1: 14.8
C1=C(Oc2ccccc2)C1.C=P → C=PC1(Oc2ccccc2)CC1: 14.9
C=P.[SiH3]C1=CC1 → C=PC1([SiH3])CC1: 15.7
C=P.NCC1=CC1 → C=PC1(CN)CC1: 17.8
C=P.OCCC1=CC1 → C=PC1(CCO)CC1: 19.5